Lowest calculated barriers found (electronic energies, gas phase; relative to separate molecules; products apart, ions in contact; closed-shell steps only)

Reactions of C=C(C)C(=C)C(CC)CO
→ CCC(CO)C1=C(C)CC1: energy change +30 ± 2 kJ/mol; Ea = 189 ± 2 kJ/mol
→ C=C(C)C(=C)CCC.C=O: energy change +76 ± 2 kJ/mol; Ea = 380 ± 2 kJ/mol

Reactions of CNC1(C)CNCC(=O)O1
→ C/N=C(\C)CNCC(=O)O: energy change +25 ± 3 kJ/mol; Ea = 134 ± 3 kJ/mol
→ C=C(CNCC(=O)O)NC: energy change +26 ± 3 kJ/mol; Ea = 163 ± 3 kJ/mol
→ C/N=C(/C)CNCC(=O)O: energy change +28 ± 3 kJ/mol; Ea = 172 ± 3 kJ/mol
→ CNC1(C)CNC=C(O)O1: energy change +76 ± 3 kJ/mol; Ea = 306 ± 3 kJ/mol
→ C/N=C(\C)OC(=O)CNC: energy change +58 ± 3 kJ/mol; Ea = 457 ± 3 kJ/mol
→ C.C/N=C1\CNCC(=O)O1: energy change +80 ± 3 kJ/mol; Ea = 458 ± 3 kJ/mol

Reactions of CC(=C=CO)C(C)(O)N=O
→ CC#CC(O)O/N=C(\C)O: energy change -62 ± 3 kJ/mol; Ea = 114 ± 3 kJ/mol
→ CC#CCO.CC(=O)N=O: energy change +91 ± 9 kJ/mol; Ea = 191 ± 3 kJ/mol
→ C/C(=C/C=O)C(C)(O)N=O: energy change -84 ± 3 kJ/mol; Ea = 210 ± 3 kJ/mol

Reactions of C=CC#CPN1OS1.CON[SiH2]C
→ CC=C=C(PN1OS1)[SiH](C)NOC: energy change -158 ± 4 kJ/mol; Ea = 156 ± 4 kJ/mol
→ CON[SiH](C)CC=C=CPN1OS1: energy change -124 ± 4 kJ/mol; Ea = 162 ± 4 kJ/mol

Reactions of C#CC[C@@H]1C[C@@H]2[SiH2][Si@H]12
→ C=C1C[C@@H]2C[C@H]3[Si@@H]2[Si@@H]13: energy change -127 ± 2 kJ/mol; Ea = 233 ± 3 kJ/mol
→ C1=C[Si@H]2[C@H]3C[C@@H](C1)[Si@H]32: energy change -146 ± 2 kJ/mol; Ea = 252 ± 3 kJ/mol

Reactions of CC(S)CNN.CN1CC=C1Cl
→ C[C@@H](CNN)S[C@@]1(Cl)CCN1C: energy change -126 ± 4 kJ/mol; Ea = 93 ± 4 kJ/mol

Reactions of CC(O)(C=S)CO
→ C/C(O)=C/S.C=O: energy change +70 ± 2 kJ/mol; Ea = 129 ± 2 kJ/mol
→ C[C@@]1(O)CO[C@@H]1S: energy change +46 ± 2 kJ/mol; Ea = 178 ± 2 kJ/mol
→ C=C(C=S)CO.O: energy change +61 ± 2 kJ/mol; Ea = 296 ± 2 kJ/mol
→ CC(=C=S)CO.O: energy change +77 ± 2 kJ/mol; Ea = 315 ± 2 kJ/mol
→ CC1(O)COSC1: energy change +13 ± 2 kJ/mol; Ea = 329 ± 2 kJ/mol
→ CCC(O)(O)C=S: energy change -19 ± 2 kJ/mol; Ea = 406 ± 2 kJ/mol

Reactions of COC(N)(Cl)COC(C)C
→ COC(=N)COC(C)C.Cl: energy change +31 ± 3 kJ/mol; Ea = 59 ± 3 kJ/mol
→ COC(=[NH2+])COC(C)C.[Cl-]: energy change +14 ± 3 kJ/mol; Ea = 72 ± 3 kJ/mol
→ CO/C(N)=C/OC(C)C.Cl: energy change +84 ± 3 kJ/mol; Ea = 79 ± 3 kJ/mol
→ CC(C)O/C=C(/N)Cl.CO: energy change +109 ± 3 kJ/mol; Ea = 313 ± 3 kJ/mol
→ COCC(N)(Cl)OC(C)C: energy change +9 ± 3 kJ/mol; Ea = 351 ± 3 kJ/mol
→ CC[C@@H](C)OC[C@@](N)(O)Cl: energy change -42 ± 3 kJ/mol; Ea = 461 ± 3 kJ/mol

Reactions of C=C(C)P1OS1.CNC(Br)CCl
→ C/[NH+]=C/CCl.C=C(C)P([O-])SBr: energy change -68 ± 4 kJ/mol; Ea = 34 ± 4 kJ/mol
→ C=C(C)P=O.CNC(CCl)SBr: energy change -47 ± 4 kJ/mol; Ea = 36 ± 4 kJ/mol
→ C=C(C)P(SO)N(C)C(Br)CCl: energy change -100 ± 4 kJ/mol; Ea = 131 ± 4 kJ/mol
→ CN[C@@H](Br)[C@@H](Cl)C[C@@H](C)P1OS1: energy change -95 ± 4 kJ/mol; Ea = 340 ± 4 kJ/mol

Reactions of C=CC(C)CC#C[SiH3]
→ C=C=C([SiH3])C/C=C/C: energy change +22 ± 2 kJ/mol; Ea = 162 ± 2 kJ/mol
→ C=C=C[SiH3].C=CC=C: energy change +118 ± 2 kJ/mol; Ea = 251 ± 2 kJ/mol
→ CC1CCC(=C=[SiH2])C1: energy change +16 ± 2 kJ/mol; Ea = 294 ± 2 kJ/mol
→ C=C=CC.C=C=C[SiH3]: energy change +172 ± 2 kJ/mol; Ea = 310 ± 2 kJ/mol
→ C[C@@H]1C(C#C[SiH3])[C@H]1C: energy change +11 ± 2 kJ/mol; Ea = 322 ± 9 kJ/mol
→ CC1C=C/C(=C\[SiH3])C1: energy change -108 ± 2 kJ/mol; Ea = 342 ± 2 kJ/mol
→ C[C@@H]1C=C=C([SiH3])[C@H]1C: energy change +158 ± 9 kJ/mol; Ea = 348 ± 9 kJ/mol

Reactions of CC(C)(C)[S+]=C=NCS
→ C=[SH+].CC(C)(C)SC#N: energy change +67 ± 3 kJ/mol; Ea = 101 ± 3 kJ/mol
→ CC(C)C[S+]=C=NCS: energy change +23 ± 3 kJ/mol; Ea = 151 ± 3 kJ/mol
→ C[S+]=C(C)C.[C-]#[N+]CS: energy change +86 ± 3 kJ/mol; Ea = 258 ± 3 kJ/mol
→ CC(C)=[S+]/C(C)=N/CS: energy change +40 ± 3 kJ/mol; Ea = 323 ± 3 kJ/mol
→ C[S+]1[C]N(CS)C1(C)C: energy change +181 ± 3 kJ/mol; Ea = 554 ± 9 kJ/mol

Reactions of COC1COCN1CO
→ C=O.COC1COCN1: energy change +73 ± 3 kJ/mol; Ea = 181 ± 3 kJ/mol
→ CO.OCN1C=COC1: energy change +90 ± 3 kJ/mol; Ea = 264 ± 3 kJ/mol
→ C=O.OCN1CCOC1: energy change +60 ± 3 kJ/mol; Ea = 279 ± 3 kJ/mol
→ COC(C)N(C=O)CO: energy change -95 ± 3 kJ/mol; Ea = 370 ± 9 kJ/mol
→ C=C(OC)N(CO)CO: energy change +10 ± 3 kJ/mol; Ea = 396 ± 3 kJ/mol